Loss of hydrogen bromide, calculated barrier and reaction energy (electronic energies, gas phase; products apart; closed-shell steps only; ±3 kJ/mol)

(barrier, reaction energy; kJ/mol)
CC[C@]1(O)C[C@H]1C(=O)Br | Br.CCC(=O)CC=C=O | 91 | 54
SCCC(Br)NCS | Br.SCC/C=N/CS | 175 | 87
C=C1CCC=C1C(S)Br | Br.C=C1CC=C/C1=C\S | 188 | 63
C[C@H](CBr)CO[C@@H](C)Cl | Br.C=C(Cl)OCC(C)C | 288 | 97
CC(=O)OC(CBr)OC(C)=O | Br.C=C(OC(C)=O)OC(C)=O | 311 | 110
FCOC(F)Br | Br.F[C@H]1O[C@H]1F | 332 | 107